Calculated reaction path (gas phase, electronic energies; from a machine-learned potential, ±0.5 kcal/mol)

CCSC1(C)CS1 → CCSCC(C)=S

Start (Å)
C -0.5 -0.6 2.4
C 0.8 -0.6 1.5
S 0.9 0.9 0.5
C 0.3 0.4 -1.1
C 0.2 1.6 -2.0
C -0.7 -0.6 -1.2
S 0.9 -1.1 -1.8
H -0.5 0.2 3.1
H -1.4 -0.6 1.8
H -0.5 -1.5 3.0
H 0.9 -1.4 0.8
H 1.7 -0.6 2.2
H 1.2 2.0 -2.1
H -0.4 2.4 -1.6
H -0.2 1.3 -3.0
H -1.1 -1.2 -0.3
H -1.5 -0.5 -2.0

Saddle point (Å), 46 kcal/mol above the start
C -0.4 -0.9 2.4
C 0.7 -0.5 1.5
S 0.4 1.0 0.5
C 0.2 0.3 -1.3
C 0.5 1.5 -2.2
C -1.1 -0.1 -1.0
S 1.0 -1.3 -1.8
H -0.6 -0.1 3.1
H -1.3 -1.1 1.9
H -0.1 -1.8 3.0
H 0.9 -1.3 0.8
H 1.6 -0.3 2.0
H 1.6 1.7 -2.2
H -0.0 2.4 -1.8
H 0.1 1.2 -3.2
H -1.3 -0.9 -0.4
H -2.0 0.5 -1.4

Product (Å), -4 kcal/mol from the start
C -0.2 -1.2 2.2
C 0.6 -0.1 1.7
S -0.3 1.3 0.9
C 0.0 -0.0 -1.5
C 0.6 1.1 -2.4
C -1.1 0.4 -0.5
S 0.5 -1.6 -1.6
H -1.0 -0.8 2.9
H -0.7 -1.7 1.4
H 0.4 -1.9 2.7
H 1.4 -0.4 1.0
H 1.1 0.5 2.5
H 1.4 0.7 -2.9
H 0.8 1.9 -1.8
H -0.2 1.4 -3.1
H -1.6 -0.5 -0.2
H -1.7 1.1 -1.0

Bond lengths, start to saddle to product (Å; atoms in order): S3-C4 1.79, 1.93, 2.73; C6-S7 1.82, 2.51, 2.72; S3-C6 2.87, 2.34, 1.82